[1,3] hydrogen shift, calculated (electronic energies, gas phase; closed-shell steps only; from a machine-learned potential, ±0.7 kcal/mol)

(barrier, reaction energy; kcal/mol)
CC1=C(O)NCN(O)N1 | CC1=C([O-])[NH2+]CN(O)N1 | 49 | 25
C=C(O)C#CN(C)N | C=C([O-])C=C=[N+](C)N | 58 | 23
CC(=O)C/C=N/OC(=O)CC1CCC1 | C/C(O)=C\C=N\OC(=O)CC1CCC1 | 64 | 5
CS(=O)(=O)CC(F)B(O)O | C=S(=O)(O)CC(F)B(O)O | 64 | 48
C#CCCC(=O)O/N=C/CO | C#CCCC(=O)ON/C=C/O | 66 | 8
C#C/C=N\OC(=O)CS(C)=O | C#C/C=N\O/C(O)=C/S(C)=O | 70 | 14
C=C/C=N/OC(=O)CSC | C=C/C=N/O/C(O)=C\SC | 70 | 24
CC(=O)CCCF | C=C(O)CCCF | 70 | 12
C=CCC/C([O-])=C/C(C)=O | C=CC/C=C(\[O-])CC(C)=O | 72 | 15
CSCC(=O)O/N=C/C(C)=O | C=C(O)/C=N/OC(=O)CSC | 73 | 6
CC(=O)O/N=C/c1cccs1 | C=C(O)O/N=C/c1cccs1 | 74 | 24
CC(=O)CCCF | C/C(O)=C/CCF | 74 | 10
C=CC/C=N/OC(C)=O | C=CC/C=N/OC(=C)O | 74 | 22
C=NOC(=O)CC1CO1 | C=NO/C(O)=C\C1CO1 | 74 | 20
C[Si](C)(C)CC(F)C=O | C[Si](C)(C)C/C(F)=C\O | 75 | 8